Computed reactions and barriers (electronic energies, gas phase; reactants and products apart; from a machine-learned potential)

NC#CC(C=[CH2:1])=[CH2:2]>>NC#CC1=C[CH2:1][CH2:2]1
formed C1–C2
ΔE 8.6 ± 0.5 kcal/mol, barrier 44.1 ± 0.5 kcal/mol

C=C([CH:2]=[CH2:1])[C:3]#C[NH2:4]>>C=C1[CH:2]([CH3:1])[C:3]1=C=[NH:4]
broken N4–H5; formed C1–H5, C2–C3
ΔE 15.7 ± 0.5 kcal/mol, barrier 57.3 ± 0.5 kcal/mol

C=CC(C#C[NH2:2])=[CH2:1]>>C=CC(=C=C=[NH:2])[CH3:1]
broken N2–H3; formed C1–H3
ΔE -0.3 ± 0.5 kcal/mol, barrier 64.8 ± 0.5 kcal/mol

C=CC(=C)[C:1]#C[NH2:2]>>C=CC(=C)[CH:1]=C=[NH:2]
broken N2–H3; formed C1–H3
ΔE -10.8 ± 0.5 kcal/mol, barrier 75.1 ± 0.5 kcal/mol

C=[C:3](C#[C:4]N)[CH:2]=[CH2:1]>>C=[C:3]=C=[CH:4]N.[CH:1]#[CH:2]
broken C1–H5, C2–C3; formed C4–H5
ΔE 47.4 ± 0.5 kcal/mol, barrier 76.0 ± 0.5 kcal/mol

C=C(N)P[CH:3]=[O:4].NC1=[CH:1]C[CH:2]=C1>>C=C(N)P[C@@H:3]1[C@@H:2]2C=C(N)[C@@H:1](C2)[O:4]1
formed C1–O4, C2–C3
ΔE -14.3 ± 0.8 kcal/mol, barrier 17.2 ± 0.8 kcal/mol

C=C(PC=O)[NH2:3].NC1=[CH:1]C[CH:2]=C1>>C=C(PC=O)[NH:3][CH:2]1C=C(N)[CH2:1]C1
broken N3–H4; formed C1–H4, C2–N3
ΔE -18.7 ± 0.8 kcal/mol, barrier 42.5 ± 0.9 kcal/mol

C1=CC([NH2:1])=CC1.N[C:3](PC=O)=[CH2:2]>>N[C:3](PC=O)([NH:1]C1=CCC=C1)[CH3:2]
broken N1–H4; formed N1–C3, H4–C2
ΔE -15.9 ± 0.8 kcal/mol, barrier 43.4 ± 0.8 kcal/mol

C=C(PC=O)[NH2:3].NC1=[CH:1]C[CH:2]=C1>>C=C(PC=O)[NH:3][CH:1]1C[CH2:2]C=C1N
broken N3–H4; formed C1–N3, C2–H4
ΔE -16.4 ± 0.8 kcal/mol, barrier 53.4 ± 2.2 kcal/mol

F[CH2:4]/[N:3]=[N:2]\[CH3:1]>>F[CH2:4][CH3:1].[N:2]#[N:3]
broken C1–N2, N3–C4; formed C1–C4
ΔE -65.6 ± 0.4 kcal/mol, barrier 52.8 ± 2.0 kcal/mol

F[CH2:3]/N=[N:2]\[CH3:1]>>F[CH-:3][N+]#[N:2].[CH4:1]
broken C1–N2, C3–H4; formed C1–H4
ΔE 17.2 ± 0.3 kcal/mol, barrier 55.0 ± 0.3 kcal/mol

CC(N)/[N:1]=C/[OH:2]>>CC(N)[NH:1]C=[O:2]
broken O2–H3; formed N1–H3
ΔE -12.1 ± 0.4 kcal/mol, barrier 35.9 ± 0.4 kcal/mol

C[CH:1](N)/N=[CH:2]/O>>C/[C:1](N)=N\[CH2:2]O
broken C1–H3; formed C2–H3
ΔE 1.7 ± 0.4 kcal/mol, barrier 70.3 ± 0.4 kcal/mol

O/C=N/[CH:2]([CH3:1])[NH2:3]>>O/C=N/[CH:2]=[CH2:1].[NH3:3]
broken C1–H4, C2–N3; formed N3–H4
ΔE 17.4 ± 0.4 kcal/mol, barrier 75.1 ± 0.4 kcal/mol